Calculated reaction energies (gas phase, electronic energies; products apart; closed-shell steps only; machine-learned potential, ±0.7 kcal/mol)

{"reactant": "C=C(N)SC(=C=CN)C(C)C", "reactions_kcal_mol": [{"product": "CC(C)C#CC(N)CC(N)=S", "reaction_energy": -18, "type": "[3,3] sigmatropic shift"}, {"product": "C=C(N)S/C(=C\\C=N)C(C)C", "reaction_energy": -18, "type": "[1,3] hydrogen shift"}]}

* * *

{"reactant": "C[C@H]1C=C=CP[C@@]1(C)S", "reactions_kcal_mol": [{"product": "CC1C=C=C[PH2]2SC12C", "reaction_energy": 22}, {"product": "CCC=C=CPC(C)=S", "reaction_energy": -8}]}

* * *

{"reactant": "CSCC/C=C(\\Cl)CC=O", "reactions_kcal_mol": [{"product": "CSCC/C=C(Cl)/C=C/O", "reaction_energy": 4, "type": "[1,3] hydrogen shift"}, {"product": "CSCCC1OCC=C1Cl", "reaction_energy": 1}, {"product": "CSCCC=C=CC=O.Cl", "reaction_energy": 26, "type": "loss of hydrogen chloride"}, {"product": "C=C/C=C(\\Cl)CC=O.CS", "reaction_energy": 20, "type": "loss of methanethiol"}, {"product": "C=CO.CSCCC#CCl", "reaction_energy": 52}, {"product": "O=CC[C@H](Cl)[C@H]1CCSC1", "reaction_energy": -19}]}